Easiest reactions found, calculated (gas phase, electronic energies; reactants and products apart; closed-shell steps only; machine-learned potential)

**C#CC#N.C#N**

| product | barrier (eV) | reaction energy (eV) |
|---|---|---|
| C1=C=NC=NC=1 | 1.61 ± 0.02 | 0.64 ± 0.02 |
| N#CC=C=C=N | 2.66 ± 0.02 | -0.17 ± 0.02 |
| N#CC#CC=N | 3.32 ± 0.02 | -0.43 ± 0.02 |
| C=C=C=NC#N | 3.71 ± 0.02 | 0.30 ± 0.02 |
| N#C/C=C/C#N | 3.80 ± 0.02 | -1.84 ± 0.02 |

**C=CC1=C(C)S1.[O-]c1n[s+]oc1O**

| product | barrier (eV) | reaction energy (eV) |
|---|---|---|
| C[C@]12SC1=CCN1SO[C@@]2(O)C1=O | 0.20 ± 0.04 | -1.56 ± 0.04 |
| CC1=C([C@H]2COC3=NSO[C@]32O)S1 | 1.14 ± 0.04 | -0.94 ± 0.04 |

**C#C.C=C/C=C/OC**

| product | barrier (eV) | reaction energy (eV) |
|---|---|---|
| COC1C=CCC=C1 | 1.08 ± 0.01 | -2.41 ± 0.01 |
| C=C=CC(C=C)OC | 1.96 ± 0.01 | -0.88 ± 0.01 |

**C=C(O)C(C)=C=C=CON**

| product | barrier (eV) | reaction energy (eV) |
|---|---|---|
| CC1=C(O)CC1=C=CON | 1.77 ± 0.03 | 0.04 ± 0.03 |
| CC1=C(O)CC(ON)C#C1 | 1.99 ± 0.03 | 0.80 ± 0.03 |
| C=C=O.CC#C/C=C/ON | 2.06 ± 0.03 | 0.41 ± 0.03 |

**C[C@@H](C(O)=C=N)[C@H](C)O**

| product | barrier (eV) | reaction energy (eV) |
|---|---|---|
| C[C@@H](C([O-])=C=[NH2+])[C@H](C)O | 1.66 ± 0.03 | 0.27 ± 0.03 |
| C[C@@H]1O[C@@](O)([C]N)[C@@H]1C | 1.76 ± 0.03 | 0.75 ± 0.03 |
| C[C@@H]1[C@H](C)OC(=N)[C@H]1O | 2.41 ± 0.03 | -1.57 ± 0.03 |
| C[C@@H](C=O)[C@H](C)O.[C-]#[NH+] | 2.91 ± 0.03 | 0.14 ± 0.03 |
| C=CC(C)O.NC#CO | 3.14 ± 0.03 | 1.92 ± 0.03 |
| CC(=C=C=N)C(C)O.O | 3.55 ± 0.03 | 0.77 ± 0.03 |
| C.CC(O)/C=C(\O)C#N | 3.56 ± 0.03 | -0.54 ± 0.03 |
| CC=O.CCC(O)=C=N | 3.94 ± 0.03 | 0.69 ± 0.03 |
| C.CC(C=O)C(O)=C=N | 3.97 ± 0.03 | 0.57 ± 0.03 |

**CC(F)C(F)=S.O[C@H]1C[C@@]1(F)Cl**

| product | barrier (eV) | reaction energy (eV) |
|---|---|---|
| C[C@@H](F)[C@@](F)(S)O[C@H]1C[C@@]1(F)Cl | 1.27 ± 0.04 | -0.64 ± 0.04 |

**C/C=N\C(O)Cl**

| product | barrier (eV) | reaction energy (eV) |
|---|---|---|
| C/C=N\C=O.Cl | 0.84 ± 0.02 | 0.24 ± 0.02 |
| C=C/N=C/O.Cl | 1.34 ± 0.02 | 0.38 ± 0.02 |
| C=C/N=C/Cl.O | 2.60 ± 0.02 | 0.70 ± 0.02 |
| C=C/N=C\Cl.O | 2.62 ± 0.02 | 0.60 ± 0.02 |
| CC(O)/N=C\Cl | 2.94 ± 0.02 | -0.08 ± 0.02 |

**NC(N)C[SiH3].[C-]#[N+]C(=S)SC**

| product | barrier (eV) | reaction energy (eV) |
|---|---|---|
| CS/C(S)=N/[C]NC(N)C[SiH3] | 1.19 ± 0.03 | -0.24 ± 0.03 |
| [CH]/N=C(\SC)S[SiH2]CC(N)N | 1.20 ± 0.03 | -0.52 ± 0.03 |
| CS/C(S)=N/[C]C([SiH3])C(N)N | 2.61 ± 0.03 | 0.22 ± 0.03 |